Calculated reactions (gas phase, electronic energies; relative to separate molecules; machine-learned potential)

Reactions of CC1OC1=C=S.NCCOC=O

| product | barrier (kcal/mol) |
|---|---|
| C[C@H]1O[C@@]1(C=O)C(=S)OCCN | 37.0 ± 0.9 |

* * *

Reactions of FC1COC2=C(C2)S1

| product | barrier (kcal/mol) |
|---|---|
| C=C1[C]OCC(F)S1 | 20.6 ± 0.6 |
| C=CF.O=C1CC1=S | 37.2 ± 0.8 |
| [O-]C1=C([S+]2CC2F)C1 | 43.0 ± 2.1 |

* * *

Reactions of C=C1CN1CC.CCC1C=C1N

| product | barrier (kcal/mol) |
|---|---|
| CC[C@H]1C(=N)[C@H]1[C@@]1(C)CN1CC | 27.5 ± 0.9 |

* * *

Reactions of O=C1CCC12CCC2

| product | barrier (kcal/mol) |
|---|---|
| C=C.O=C=C1CCC1 | 54.1 ± 0.3 |
| O=CCCC1=CCC1 | 75.8 ± 0.3 |
| OC1=CCC12CCC2 | 81.4 ± 0.3 |